Easiest reactions found, calculated (gas phase, electronic energies; products apart; closed-shell steps only; machine-learned potential, ±0.6 kcal/mol)

product, reaction energy, barrier (kcal/mol)

Reactions of CCC(C)(F)CCBr
CC/C(C)=C\CBr.F	16	56
C=C(CC)CCBr.F	18	57
Br.C=CC(C)(F)CC	21	59
C/C=C(\C)CCBr.F	16	59